Computed activation energies (gas phase, no zero-point energy; relative to separate molecules)

reaction, barrier (eV)
CC1CN1.CS >> C/C=C\N.CS  1.99 ± 0.09
CC1CN1.CS >> CCNCSC  3.14 ± 0.02